[R]CC=N with formic acid (addition): computed barriers against R (electronic energies, gas phase; relative to separate molecules; lowest routes found; ±0.03 eV)

R = chloromethyl: N=CCCCl.O=CO → NC(CCCl)OC=O

| R | barrier (eV) | reaction energy (eV) |
|---|---|---|
| trimethylsilyl | 0.06 | -0.69 |
| difluoromethyl | 0.25 | -0.78 |
| chloromethyl | 0.30 | -0.68 |
| methylthio | 0.32 | -0.63 |
| H | 0.32 | -0.71 |
| vinyl | 0.35 | -0.69 |
| carboxymethyl | 0.47 | -0.63 |
| dihydroxyboryl | 0.64 | -0.41 |